Easiest reactions found, calculated (electronic energies, gas phase; products apart; closed-shell steps only; from a machine-learned potential)

From NCC(CO)N=O
- C=O.NC/C=N/O: reaction energy +0.19 ± 0.02 eV   Ea = 1.36 ± 0.02 eV
- C=N.OC/C=N/O: reaction energy +0.34 ± 0.02 eV   Ea = 1.39 ± 0.02 eV
- N=CC(CO)NO: reaction energy -0.32 ± 0.02 eV   Ea = 1.56 ± 0.02 eV
- [NH2+]=CC(CO)N[O-]: reaction energy +1.31 ± 0.09 eV   Ea = 1.97 ± 0.02 eV

From CC(N=O)C(=O)O
- C/C=N/O.O=C=O: reaction energy -1.03 ± 0.02 eV   Ea = 1.10 ± 0.02 eV
- C=CC(=O)O.N=O: reaction energy +1.11 ± 0.02 eV   Ea = 2.00 ± 0.02 eV
- C/C(=N/O)C(=O)O: reaction energy -0.73 ± 0.02 eV   Ea = 2.52 ± 0.02 eV
- CC(N=O)=C(O)O: reaction energy +0.25 ± 0.02 eV   Ea = 2.65 ± 0.02 eV
- CC1=NOC1(O)O: reaction energy +0.39 ± 0.02 eV   Ea = 2.75 ± 0.02 eV

From N#CCCC(C#N)N=O
- N#CC1=NOC(=N)CC1: reaction energy -0.72 ± 0.03 eV   Ea = 2.34 ± 0.03 eV
- N#CCC/C(C#N)=N\O: reaction energy -0.78 ± 0.03 eV   Ea = 2.70 ± 0.03 eV
- N#CC(CC=C=N)N=O: reaction energy +1.11 ± 0.03 eV   Ea = 4.02 ± 0.03 eV
- N#CCC(C#N)CN=O: reaction energy 0.00 ± 0.03 eV   Ea = 4.10 ± 0.09 eV

From N#CCC(COc1ccccc1)N=O
- N#CC/C(COc1ccccc1)=N/O: reaction energy -0.66 ± 0.04 eV   Ea = 2.90 ± 0.04 eV
- N=C=CC(COc1ccccc1)N=O: reaction energy +1.15 ± 0.04 eV   Ea = 4.05 ± 0.04 eV

From CC(=O)NCCN=O
- C=NC(C)=O.C=NO: reaction energy +0.92 ± 0.02 eV   Ea = 1.85 ± 0.02 eV
- C/C(O)=N\CCN=O: reaction energy +0.62 ± 0.02 eV   Ea = 2.06 ± 0.02 eV
- CC1=NCCN(O)O1: reaction energy +1.14 ± 0.03 eV   Ea = 2.15 ± 0.03 eV
- CC(=O)NC/C=[NH+]/[O-]: reaction energy -0.17 ± 0.02 eV   Ea = 2.81 ± 0.02 eV
- CC(=O)NC/C=N\O: reaction energy -0.61 ± 0.02 eV   Ea = 2.86 ± 0.02 eV
- C=C(O)NCCN=O: reaction energy +1.21 ± 0.02 eV   Ea = 3.05 ± 0.02 eV
- C.O=C=NCCN=O: reaction energy +0.77 ± 0.02 eV   Ea = 3.79 ± 0.02 eV

From O=CC(CBr)N=O
- O=CO/N=C\CBr: reaction energy -1.07 ± 0.02 eV   Ea = 1.76 ± 0.02 eV
- N=O.O=C/C=C/Br: reaction energy +1.00 ± 0.02 eV   Ea = 1.94 ± 0.02 eV
- O=C/C(CBr)=N\O: reaction energy -0.79 ± 0.02 eV   Ea = 2.20 ± 0.02 eV
- C=CN=O.O=CBr: reaction energy +0.64 ± 0.02 eV   Ea = 2.23 ± 0.02 eV
- O=N/C(=C\O)CBr: reaction energy -0.23 ± 0.02 eV   Ea = 2.47 ± 0.02 eV

From O=NC(C[SiH3])c1ccc(C(F)(F)F)cc1
- O=N[C@@H]1C[SiH2][C@@H]2C=C(C(F)(F)F)CC=C12: reaction energy +0.43 ± 0.05 eV   Ea = 2.70 ± 0.05 eV

From CC(N=O)c1ccncc1
- CC1=NO[C@@H]2C=NC=C[C@H]12: reaction energy +0.18 ± 0.03 eV   Ea = 2.74 ± 0.03 eV
- C/C(=N/O)c1ccncc1: reaction energy -0.74 ± 0.03 eV   Ea = 2.80 ± 0.03 eV
- C/C(=N\O)c1ccncc1: reaction energy -0.85 ± 0.03 eV   Ea = 2.82 ± 0.03 eV

From CC#CCC(N=O)OC
- C=C=C(C)O/N=C/OC: reaction energy -0.31 ± 0.03 eV   Ea = 1.61 ± 0.03 eV
- C=O.CC#CC/C=N\O: reaction energy -0.16 ± 0.03 eV   Ea = 2.05 ± 0.03 eV
- CC#CCC=O.CN=O: reaction energy +0.25 ± 0.03 eV   Ea = 2.56 ± 0.03 eV
- CC#CC/C(=N\O)OC: reaction energy -0.92 ± 0.03 eV   Ea = 2.78 ± 0.03 eV

From CC(N=O)c1cccs1
- C/C(=[NH+]/[O-])c1cccs1: reaction energy -0.60 ± 0.03 eV   Ea = 1.82 ± 0.03 eV
- C=Cc1cccs1.N=O: reaction energy +1.14 ± 0.03 eV   Ea = 2.00 ± 0.03 eV
- C/C(=N\O)c1cccs1: reaction energy -0.90 ± 0.03 eV   Ea = 2.68 ± 0.03 eV
- O=N[C@@H]1C[C@]12C=CCS2: reaction energy +1.19 ± 0.03 eV   Ea = 3.95 ± 0.03 eV
- C/C(N=O)=C1\C=CCS1: reaction energy +0.28 ± 0.03 eV   Ea = 4.12 ± 0.03 eV

From O=NCCB(O)O
- O=[NH+]CC=[B-](O)O: reaction energy +1.19 ± 0.02 eV   Ea = 1.91 ± 0.02 eV
- [O-]/[NH+]=C/CB(O)O: reaction energy -0.11 ± 0.02 eV   Ea = 2.25 ± 0.02 eV
- OB1CCN(O)O1: reaction energy +0.69 ± 0.02 eV   Ea = 2.69 ± 0.02 eV
- CCB(O)ON=O: reaction energy +0.50 ± 0.02 eV   Ea = 3.19 ± 0.02 eV

From CSC(C)N=O
- C/C=N\O.C=S: reaction energy +0.54 ± 0.02 eV   Ea = 1.56 ± 0.02 eV
- C=CSC.N=O: reaction energy +1.27 ± 0.02 eV   Ea = 2.17 ± 0.02 eV
- CC([S-])[N+](C)=O: reaction energy +0.69 ± 0.02 eV   Ea = 2.37 ± 0.02 eV
- CS/C(C)=N/O: reaction energy -0.80 ± 0.02 eV   Ea = 2.78 ± 0.02 eV